Calculated barriers (gas phase, electronic energies; closed-shell steps only)

reactant: C[CH2:1]C(/C=C/[SiH2]N)=[O:2]
product: C/[CH:1]=C(\C=C\[SiH2]N)[OH:2]
bonds: broken C1-H3; formed O2-H3
barrier: 69 ± 1 kcal/mol

reactant: CCC(=[O:1])/[CH:2]=C/[SiH2]N
product: CCC([OH:1])=[C:2]=C[SiH2]N
bonds: broken C2-H3; formed O1-H3
barrier: 72 ± 1 kcal/mol

reactant: CCC(=O)/[CH:1]=[CH:2]/[SiH2][NH2:3]
product: CCC(=O)[CH2:1][CH:2]1[SiH2][NH:3]1
bonds: broken N3-H4; formed C1-H4, C2-N3
barrier: 82 ± 1 kcal/mol

---

reactant: CC(C)(C[N:2]=[CH2:1])C[NH2:3]
product: CC1(C)C[NH:2][CH2:1][NH:3]C1
bonds: broken N3-H4; formed C1-N3, N2-H4
barrier: 50 ± 1 kcal/mol

reactant: C[C:3](C)([CH2:2]N=[CH2:1])[CH2:4]N
product: C[C:3](C)=[CH:4]N.N([CH3:1])=[CH2:2]
bonds: broken C2-C3, C4-H5; formed C1-H5
barrier: 51 ± 1 kcal/mol

reactant: C[C:3](CN)([CH2:2]N=[CH2:1])[CH3:4]
product: C[C:3](CN)=[CH2:4].N([CH3:1])=[CH2:2]
bonds: broken C2-C3, C4-H5; formed C1-H5
barrier: 58 ± 1 kcal/mol

reactant: CC(C)(CN)C[N:2]=[CH2:1]
product: CC(C)(CN)C[NH:2][CH:1]
bonds: broken C1-H3; formed N2-H3
barrier: 83 ± 1 kcal/mol

reactant: C=NC[C:1](C)(C)[CH2:2][NH2:3]
product: C=NC[CH:1](C)C.[CH2:2]=[NH:3]
bonds: broken C1-C2, N3-H4; formed C1-H4
barrier: 104 ± 1 kcal/mol

---

reactant: C[N:1]1[CH2:2][O:3]1
product: C[NH:1][CH:2]=[O:3]
bonds: broken N1-O3, C2-H4; formed N1-H4
barrier: 39 ± 2 kcal/mol

reactant: C1[N:2]([CH3:1])[O:3]1
product: C([N:2]=[CH2:1])[OH:3]
bonds: broken C1-H4, N2-O3; formed O3-H4
barrier: 47 ± 1 kcal/mol

---

reactant: C[O:1][CH2:2]/C(Br)=C(/C#CCl)[CH3:3]
product: C[OH:1].ClC#CC(C(Br)=[CH2:2])=[CH2:3]
bonds: broken O1-C2, C3-H4; formed O1-H4
barrier: 64 ± 1 kcal/mol

reactant: CO[CH2:1]/[C:2](=C(\C)C#CCl)[Br:3]
product: CO[CH:1]=[C:2]=C(C)C#CCl.[BrH:3]
bonds: broken C1-H4, C2-Br3; formed Br3-H4
barrier: 73 ± 1 kcal/mol

reactant: C/C(C#[C:3]Cl)=C(/Br)[CH2:2][O:1]C
product: CC(=C=[C:3](Cl)[O:1]C)C(Br)=[CH2:2]
bonds: broken O1-C2; formed O1-C3
barrier: 90 ± 1 kcal/mol